Calculated reaction energies (gas phase, electronic energies; products apart, ions in contact; closed-shell steps only; machine-learned potential, ±2 kJ/mol)

N#[C:3][CH2:2]C1CC/[C:1]1=C\[O-] → N#[C-:3].O=C[C@:1]12CC[C@H]1[CH2:2]2 (loss of cyanide): broken C2–C3; formed C1–C2; ΔE = +63 kJ/mol

N#CCC1/C(=C/[O-])[CH2:1][CH2:2]1 → N#CCC(C(C=O)=[CH2:1])[CH2-:2] (ring opening): broken C1–C2; ΔE = +96 kJ/mol

N#[C:3][CH2:2][CH:1]1CC/C1=C\[O-] → N#[CH:3].[O-]/C=C1\CC[C:1]1=[CH2:2] (loss of hydrogen cyanide): broken C1–H4, C2–C3; formed H4–C3; ΔE = +48 kJ/mol

[O-]/C=[C:1]1\C[CH2:2]C1C[C:3]#[N:4] → O=C[C@:1]12C[CH-:2][C@H]1C[C:3]2=[NH:4] (rearrangement): broken C2–H5; formed C1–C3, H5–N4; ΔE = +265 kJ/mol

CO[C@H:2]1CC[C@@H:1]1[CH2:3]C#[CH:4] → C(=[CH2:3])=[CH2:4].CO[C:2]1=[CH:1]CC1 (fragmentation): broken C1–C3, C2–H5; formed C4–H5; ΔE = +100 kJ/mol

C#CC[C@H:3]1[CH2:2][CH2:1][C@@H:4]1OC → C#CC[CH:3]=[CH2:2].CO[CH:4]=[CH2:1] (retro-[2+2] cycloaddition): broken C1–C2, C3–C4; ΔE = +90 kJ/mol

C#CC[C@@H:2]1C[CH2:1][C@H:3]1OC → C#CC/[C:2](C[CH3:1])=[CH:3]\OC (rearrangement): broken C1–C3, C2–H4; formed C1–H4; ΔE = -14 kJ/mol

C/C(C(N)[NH2:3])=[CH:1]\[Br:2] → CC1=[CH:1][NH2+:3]C1N.[Br-:2] (loss of bromide): broken C1–Br2; formed C1–N3; ΔE = +171 kJ/mol

C/C(=C\Br)[CH:1]([NH2:2])[NH2:3] → C/C(=C\Br)[CH:1]=[NH:3].[NH3:2] (loss of ammonia): broken C1–N2, N3–H4; formed N2–H4; ΔE = +54 kJ/mol

C/[C:1](C(N)[NH2:3])=[CH:2]\Br → C[C@@:1]1([CH2:2]Br)[C@@H](N)[NH:3]1 (rearrangement): broken N3–H4; formed C1–N3, C2–H4; ΔE = +34 kJ/mol